Substitution at carbon, calculated reaction energy and barrier (electronic energies, gas phase; relative to the pair in contact; products in contact; machine-learned potential, ±0.8 kcal/mol)

reaction energy, barrier in kcal/mol
C=[N+]([O-])[O-].COC/C=C/CCl>>C[O-].O=[N+]([O-])CC/C=C/CCl  7.4  42.2
C=[N+]([O-])[O-].CC(=O)OCCBr>>CC(=O)OCCC[N+](=O)[O-].[Br-]  -46.4  14.3
C=[N+]([O-])[O-].CC(=O)OCCBr>>C=[N+]([O-])OCCOC(C)=O.[Br-]  -14.5  13.9
C=[N+]([O-])[O-].CC(=O)OCCBr>>C=[N+]([O-])OCCBr.CC(=O)[O-]  3.4  31.5